Calculated barriers for different R in [R]CN=C=O with imidazole (addition) (gas phase, no zero-point energy; relative to separate molecules; lowest routes found; machine-learned potential, ±0.8 kcal/mol)

R = acetyl: CC(=O)CN=C=O.c1c[nH]cn1 → CC(=O)C/N=C(/O)n1ccnc1

barrier, kcal/mol
CCN=C=O.c1c[nH]cn1 → CC/N=C(/O)n1ccnc1: 50.8
CCCN=C=O.c1c[nH]cn1 → CCC/N=C(/O)n1ccnc1: 50.8
CN=C=O.c1c[nH]cn1 → C/N=C(/O)n1ccnc1: 51.2
C=CCCN=C=O.c1c[nH]cn1 → C=CCC/N=C(/O)n1ccnc1: 52.0
CC(=O)CN=C=O.c1c[nH]cn1 → CC(=O)C/N=C(/O)n1ccnc1: 52.2
CC(C)(C)CN=C=O.c1c[nH]cn1 → CC(C)(C)C/N=C(/O)n1ccnc1: 53.2
C=CCN=C=O.c1c[nH]cn1 → C=CC/N=C(/O)n1ccnc1: 54.5